Calculated reactions, lowest barriers found (gas phase, no zero-point energy; relative to the pair in contact; products in contact; ±0.03 eV)

reaction, reaction energy, barrier (eV)
C=[N+]([O-])[O-].NCc1cccs1>>NCC1=[S+]C(CN([O-])[O-])C=C1  0.84  1.02
C=[N+]([O-])[O-].NCc1cccs1>>C=[N+]([O-])O/C=C\C=C(/[S-])CN  0.83  2.15
C=[N+]([O-])[O-].NCc1cccs1>>C=N[O-].NCC1=CC=CS1=O  0.69  2.52
C=[N+]([O-])[O-].N#CCC=[N+]=[N-]>>N#CCC=[N+]=NCN([O-])[O-]  -0.72  0.77
C=[N+]([O-])[O-].N#CCC=[N+]=[N-]>>C[N+](=O)[O-].N#C/C=C\N=[N-]  0.47  0.88
C=[N+]([O-])[O-].N#CCC=[N+]=[N-]>>C=N[O-].N#CCC=O.N#N  -3.15  1.43
C=[N+]([O-])[O-].N#CCC=[N+]=[N-]>>C=[N+]([O-])OCC=[N+]=[N-].[C-]#N  1.27  2.04
C=[N+]([O-])[O-].N#CCC=[N+]=[N-]>>[C-]#N.[N-]=[N+]=CCC[N+](=O)[O-]  -0.07  2.12